Computed reactions, easiest found (gas phase, electronic energies; products apart; closed-shell steps only)

Start: CN(C)OCCCN
* C=NC.NCCCO, Ea = 248 ± 2 kJ/mol; energy change -77 ± 2 kJ/mol
* C=N.CCON(C)C, Ea = 470 ± 2 kJ/mol; energy change +89 ± 2 kJ/mol


Start: NC1=C[C@@H]([C@@H]2CN2)NCO1
* C=N.NC(=O)/C=C/C1CN1, Ea = 139 ± 3 kJ/mol; energy change +38 ± 3 kJ/mol
* C=N[C@@H](CC(N)=O)[C@@H]1CN1, Ea = 175 ± 3 kJ/mol; energy change -58 ± 3 kJ/mol
* N=C1C[C@@H]([C@@H]2CN2)NCO1, Ea = 255 ± 3 kJ/mol; energy change -18 ± 3 kJ/mol
* C1=CN1.NC1C=CNCO1, Ea = 387 ± 3 kJ/mol; energy change +293 ± 3 kJ/mol


Start: C=C[Si]12BOC(=CC1)C2
* C=CC1=[O+][BH-]=[Si](C=C)C1, Ea = 44 ± 3 kJ/mol; energy change -56 ± 9 kJ/mol


Start: OC1(F)C=NC1
* C=N/C=C(\O)F, Ea = 175 ± 2 kJ/mol; energy change -38 ± 2 kJ/mol
* F.O=C1C=NC1, Ea = 183 ± 2 kJ/mol; energy change +26 ± 2 kJ/mol
* C/N=C\C(=O)F, Ea = 304 ± 2 kJ/mol; energy change -88 ± 2 kJ/mol
* F.OC1=CN=C1, Ea = 304 ± 2 kJ/mol; energy change +211 ± 2 kJ/mol
* [C-]#[N+]CC(O)F, Ea = 305 ± 2 kJ/mol; energy change -39 ± 2 kJ/mol
* F[C@@]12CN[C@@H]1O2, Ea = 319 ± 2 kJ/mol; energy change +90 ± 2 kJ/mol


Start: COC1(C)C(F)=C1C(F)=C=O
* CO/C(C)=C(/F)C1=C(F)C1=O, Ea = 42 ± 3 kJ/mol; energy change -103 ± 3 kJ/mol
* COC(=O)/C(F)=C1C(C)=C\1F, Ea = 124 ± 3 kJ/mol; energy change -134 ± 3 kJ/mol
* C=O.CC1=C(C(F)=C=O)C1F, Ea = 184 ± 3 kJ/mol; energy change 0 ± 3 kJ/mol
* C=O.CC1=C(F)C1C(F)=C=O, Ea = 206 ± 3 kJ/mol; energy change +66 ± 3 kJ/mol


Start: C/N=C/[C@@]1(N)C[C@H]1C
* CCCC(N)=C=NC, Ea = 227 ± 3 kJ/mol; energy change +27 ± 2 kJ/mol
* C=CC/C(N)=C/NC, Ea = 238 ± 2 kJ/mol; energy change -6 ± 2 kJ/mol
* C/N=C/[C@@]1([NH3+])[CH-][C@H]1C, Ea = 284 ± 2 kJ/mol; energy change +261 ± 2 kJ/mol
* C=N/C=C(\N)CCC, Ea = 321 ± 2 kJ/mol; energy change -50 ± 2 kJ/mol
* C=N/C=C(\N)C(C)C, Ea = 323 ± 2 kJ/mol; energy change -52 ± 2 kJ/mol